Calculated relative energies of isomers, kcal/mol (gas phase, electronic energies; best shapes found; ±0.7 kcal/mol)

isomer,energy
C[C@@H]1C[C@@H](CN)C[C@H]1C(=O)O,0
O=C(O)CCC1CCCNC1,2
C=CCC(CN)CCC(=O)O,19

---

isomer,energy
CCC1CCCCS1,0
CS[C@@H]1CCC[C@@H]1C,6
C=CCC(CC)SC,23